Calculated reactions (gas phase, no zero-point energy; relative to separate molecules; closed-shell steps only; machine-learned potential)

CN/C=C/CS.O[C@@H]1C[C@]12CN2

| product | barrier (kcal/mol) |
|---|---|
| CN[C@H](CCS)N1C[C@]12C[C@H]2O | 56 ± 1 |
| CNC[C@@H](CS)O[C@@H]1C[C@]12CN2 | 58 ± 1 |

C=C(O)C1(C)NN1

| product | barrier (kcal/mol) |
|---|---|
| C=C(O)[C-](C)[NH+]=N | 53 ± 1 |
| C[C@@]1(O)N2N[C@]21C | 60 ± 1 |
| CC(=O)C1(C)NN1 | 61 ± 1 |
| C[C@]1(O)N2N[C@]21C | 67 ± 1 |
| CC(=N)C1(O)CN1 | 71 ± 2 |
| C=C1OC1(C)NN | 73 ± 1 |
| C#CC1(C)NN1.O | 91 ± 1 |

CB/C(F)=C1\OC=C1P

| product | barrier (kcal/mol) |
|---|---|
| CBC(F)=C=C(P)C=O | 28 ± 1 |

COCOCN.CSC1COC1

| product | barrier (kcal/mol) |
|---|---|
| CO[C@@H](OCN)OC[C@H](C)SC | 70 ± 1 |